Computed reactant, transition state and product (gas phase, electronic energies; ±2 kJ/mol)

OC12CC1=CNS2 → OC1=C(/C=[NH+]\[S-])C1 (ring opening)

Start (Å)
O 0.12 0.43 -2.02
C 0.39 -0.17 -0.79
C 1.61 0.41 -0.10
C 0.25 0.66 0.45
C -0.67 0.23 1.33
N -1.33 -0.95 0.95
S -0.43 -1.68 -0.36
H -0.83 0.58 -2.07
H 2.25 -0.22 0.49
H 2.10 1.19 -0.67
H -0.92 0.65 2.29
H -2.33 -0.91 0.82

Saddle point (Å), 69 kJ/mol above the start
O 0.38 0.28 -2.19
C 0.47 0.15 -0.87
C 1.60 0.57 0.01
C 0.11 0.79 0.30
C -0.76 0.27 1.22
N -1.41 -0.84 0.85
S -1.04 -1.63 -0.60
H -0.55 0.12 -2.41
H 2.12 -0.20 0.57
H 2.21 1.41 -0.29
H -0.90 0.61 2.24
H -2.00 -1.32 1.51

Product (Å), -25 kJ/mol from the start
O 0.71 -0.29 -2.11
C 0.83 0.18 -0.90
C 1.69 0.97 0.00
C 0.35 0.30 0.31
C -0.70 -0.02 1.19
N -1.72 -0.73 0.77
S -1.98 -1.39 -0.77
H -0.14 -0.78 -2.08
H 2.61 0.54 0.39
H 1.72 2.05 -0.11
H -0.71 0.31 2.22
H -2.44 -0.92 1.45

Changing bonds at start, saddle and product (Å; atoms numbered as listed): C2–S7 1.77, 2.34, 3.23


C/N=C(\C)OCNC → C=NC.CNC(C)=O

Start (Å)
C 0.62 0.57 2.46
N 0.27 -0.16 1.25
C 0.91 0.12 0.19
C 1.98 1.16 0.04
O 0.66 -0.51 -0.97
C -0.36 -1.54 -0.92
N -1.69 -1.07 -0.76
C -2.13 -0.11 -1.75
H 0.62 1.65 2.31
H 1.61 0.29 2.82
H -0.10 0.33 3.24
H 1.56 2.16 0.18
H 2.43 1.10 -0.95
H 2.75 1.02 0.80
H -0.26 -2.02 -1.89
H -0.12 -2.22 -0.12
H -1.79 -0.71 0.18
H -2.03 -0.55 -2.74
H -3.18 0.12 -1.59
H -1.56 0.83 -1.74

Saddle point (Å), 104 kJ/mol above the start
C 0.25 0.84 2.11
N 0.17 -0.02 0.95
C 1.11 0.06 0.02
C 2.26 1.02 0.16
O 1.09 -0.67 -1.03
C -0.58 -1.80 -1.06
N -1.51 -1.06 -0.55
C -2.22 -0.14 -1.41
H 0.15 1.90 1.85
H 1.18 0.71 2.66
H -0.57 0.59 2.78
H 1.91 2.04 0.31
H 2.87 0.97 -0.74
H 2.87 0.76 1.02
H -0.53 -2.00 -2.13
H -0.05 -2.47 -0.41
H -0.96 -0.60 0.40
H -2.22 -0.49 -2.44
H -3.25 -0.04 -1.07
H -1.75 0.84 -1.37

Product (Å), -18 kJ/mol from the start
C 0.27 1.38 1.70
N 0.55 0.49 0.60
C 1.78 0.13 0.18
C 2.95 0.68 0.97
O 1.96 -0.61 -0.78
C -0.96 -1.45 -1.91
N -1.62 -0.75 -1.09
C -3.07 -0.82 -1.16
H 0.63 2.39 1.52
H 0.71 1.02 2.63
H -0.81 1.42 1.84
H 2.91 1.77 1.02
H 3.87 0.36 0.49
H 2.93 0.30 1.99
H -1.45 -2.09 -2.65
H 0.13 -1.42 -1.86
H -0.23 0.12 0.06
H -3.42 -1.51 -1.94
H -3.46 -1.14 -0.20
H -3.46 0.18 -1.36

Bond lengths, start to saddle to product (Å; atoms in order): O5–C6 1.46, 2.02, 3.24; N7–H17 1.01, 1.19, 2.00; N2–H17 2.38, 1.39, 1.02


C=C(OC#CN)[SiH2]C → C#C[SiH2]C.NC=C=O

Start (Å)
C 1.26 0.45 1.02
C 0.20 0.61 0.22
O -0.09 -0.26 -0.84
C 0.74 -1.26 -1.05
C 1.47 -2.19 -1.27
N 2.24 -3.27 -1.60
Si -1.09 1.96 0.36
C -2.78 1.21 0.60
H 1.41 1.15 1.82
H 1.96 -0.36 0.88
H 2.26 -3.98 -0.88
H 3.17 -3.02 -1.89
H -0.69 2.80 1.50
H -1.06 2.76 -0.88
H -3.55 1.99 0.61
H -2.83 0.67 1.55
H -3.00 0.52 -0.20

Saddle point (Å), 142 kJ/mol above the start
C 1.33 0.19 0.90
C 0.30 0.83 0.55
O -0.39 -0.26 -1.14
C 0.41 -1.17 -1.27
C 1.43 -1.84 -0.94
N 2.30 -2.87 -1.14
Si -1.11 2.00 0.34
C -2.72 1.11 0.54
H 2.07 0.29 1.68
H 1.54 -0.80 0.16
H 2.32 -3.57 -0.43
H 3.23 -2.60 -1.43
H -0.95 3.04 1.38
H -0.98 2.63 -0.99
H -3.55 1.81 0.45
H -2.78 0.63 1.52
H -2.82 0.34 -0.23

Product (Å), -38 kJ/mol from the start
C 1.42 0.72 1.66
C 0.44 1.29 1.22
O -0.51 -0.41 -1.56
C 0.43 -1.05 -1.31
C 1.49 -1.77 -1.02
N 1.76 -2.92 -1.84
Si -1.05 2.17 0.62
C -2.55 1.08 0.78
H 2.27 0.23 2.06
H 2.09 -1.45 -0.18
H 1.75 -3.77 -1.29
H 2.65 -2.84 -2.30
H -1.20 3.38 1.44
H -0.82 2.56 -0.78
H -3.44 1.60 0.45
H -2.69 0.78 1.82
H -2.43 0.18 0.18

Bond lengths, start to saddle to product (Å; atoms in order): C1–H10 1.08, 1.25, 2.92; C2–O3 1.41, 2.12, 3.40; C5–H10 2.87, 1.52, 1.08